Calculated relative energies of isomers, kJ/mol (electronic energies, gas phase; best shapes found; ±2 kJ/mol)

| isomer | energy |
|---|---|
| CB1CC=CCC1 | 0 |
| C=C/C=C\CBC | 110 |
| C/B=C/C=C\CC | 179 |
| C=BC/C=C\CC | 188 |

| isomer | energy |
|---|---|
| CN1OC(=S)CC1O | 0 |
| CN1OC(S)=CC1O | 52 |
| CN(O)C(O)C=C=S | 107 |
| C[N+]1(O)C([S-])=CC1O | 125 |

| isomer | energy |
|---|---|
| CC1=C[SiH](C)CC1 | 0 |
| CC#C[SiH](C)CC | 85 |
| CC[Si]1(C)C=C1C | 128 |

| isomer | energy |
|---|---|
| C#CC(O)CCC(=O)F | 0 |
| C=C1OC1CCC(=O)F | 9 |
| OC1=C=CC(O)(F)CC1 | 71 |
| OC1=C=COC(F)CC1 | 79 |

| isomer | energy |
|---|---|
| CCc1n[nH]c(=O)n1S | 0 |
| CCc1nnc(O)n1S | 60 |
| CCc1[nH]nc([O-])[n+]1S | 70 |
| CCC(/N=N\C=O)=N\S | 232 |

| isomer | energy |
|---|---|
| CCP(C)(=O)Br | 0 |
| CP(C)(=O)CBr | 65 |
| CP1(C)(Br)CO1 | 199 |
| CP(C)(O)=CBr | 219 |
| C=P(C)(O)CBr | 224 |